Calculated barriers (electronic energies, gas phase; ±0.4 kcal/mol)

From [O-]CC(Cl)Br
* ClC1CO1.[Br-], Ea = 4.2 kcal/mol  (loss of bromide)
* BrC1CO1.[Cl-], Ea = 10.4 kcal/mol  (loss of chloride)
* O=CCCl.[Br-], Ea = 18.1 kcal/mol  (loss of bromide)
* OC[C-](Cl)Br, Ea = 28.9 kcal/mol  ([1,3] hydrogen shift)
From CC(C)C(Br)C[O-]
* CC(C)C1CO1.[Br-], Ea = 1.6 kcal/mol  (loss of bromide)
* CC(C)=CCO.[Br-], Ea = 17.5 kcal/mol  (loss of bromide)
* CC(C)CC=O.[Br-], Ea = 18.3 kcal/mol  (loss of bromide)
* CC(C)[C-](Br)CO, Ea = 35.1 kcal/mol  ([1,3] hydrogen shift)